Lowest calculated barriers found (gas phase, electronic energies; products apart; closed-shell steps only)

C[C@H](C[C@H](N)[C@H](C)C=O)ON

| product | barrier (kcal/mol) | reaction energy (kcal/mol) | kind |
|---|---|---|---|
| C/C(=C/O)[C@@H](N)C[C@@H](C)ON | 75.1 ± 0.8 | 5.5 ± 0.8 | [1,3] hydrogen shift |
| C=C[C@@H](N)C[C@@H](C)ON.C=O | 81.5 ± 0.8 | 32.8 ± 0.8 | loss of formaldehyde |

* * *

CCC[C@H](O)[C@@H](O)CBr

| product | barrier (kcal/mol) | reaction energy (kcal/mol) | kind |
|---|---|---|---|
| CCCC(O)/C=C/Br.O | 70.8 ± 0.6 | 18.0 ± 0.6 | loss of water |
| CC/C=C/C(O)CBr.O | 73.9 ± 0.6 | 15.4 ± 0.6 | loss of water |
| CCC/C(O)=C\CBr.O | 82.5 ± 0.6 | 10.3 ± 0.6 | loss of water |
| CCCCO.O=CCBr | 99.6 ± 0.6 | 22.2 ± 0.6 |  |

* * *

C=C(C)/C=C([SiH3])/C(N)=C/Cl

| product | barrier (kcal/mol) | reaction energy (kcal/mol) | kind |
|---|---|---|---|
| C=C(C)[C@H]1C([SiH3])=C(N)[C@@H]1Cl | 28.3 ± 0.7 | 1.1 ± 0.7 | ring closure (ring of 4) |
| CC1=CC(/C(N)=C/Cl)[SiH2]C1 | 50.8 ± 0.7 | -25.6 ± 0.7 |  |
| C=C(C)C[C@]1([SiH3])C(=N)[C@@H]1Cl | 68.9 ± 2.1 | 21.9 ± 0.7 |  |

* * *

CC1=C(CF)C(=S)C1O

| product | barrier (kcal/mol) | reaction energy (kcal/mol) | kind |
|---|---|---|---|
| C/C(=C\O)C(=C=S)CF | 26.1 ± 0.6 | 1.3 ± 0.6 | ring opening |
| C[C@]12O[C@H]1C(=S)[C@@H]2CF | 75.6 ± 0.6 | 17.7 ± 0.6 |  |
| CC1=CC(=S)/C1=C/F.O | 85.4 ± 0.6 | 14.9 ± 0.6 | loss of water |
| CC1=C(CF)C(SO)=C1 | 92.2 ± 0.6 | 50.3 ± 0.6 | [1,3] shift of a group |